Loss of hydrogen sulfide, calculated (gas phase, electronic energies; closed-shell steps only; from a machine-learned potential)

barrier in kcal/mol
CC(=N)[C@@H]1PC=C(C)[C@@H]1S | CC(=N)C1C=C(C)C=P1.S | 40.5 ± 0.7
CC(S)=C=C(O)C(S)CN | CC#CC(=O)C(S)CN.S | 42.5 ± 0.7
CC(N)SC(S)S | CC(N)SC=S.S | 44.9 ± 0.5
C=C=C(C(C)=N)C(C)(O)S | C=C=C(C(C)=N)C(C)=O.S | 47.8 ± 0.7
CCOC(S)(S)CS | CCO/C(S)=C\S.S | 53.9 ± 0.6
C/C=C(\OCC)C(C)S | C=C/C(=C/C)OCC.S | 62.7 ± 2.1
CC(S)(Cl)C1(/N=C/Cl)CC1 | C=C(Cl)C1(/N=C/Cl)CC1.S | 69.4 ± 2.1
C[C@](F)(S)CO[C@](C)(O)Cl | C=C(F)COC(C)(O)Cl.S | 71.2 ± 0.8
CCCC(S)OC=O | CC/C=C/OC=O.S | 71.3 ± 0.6
C/C(=C\N)C(C)CS | C=C(C)/C(C)=C/N.S | 73.2 ± 0.6
C[C@](F)(S)CO[C@](C)(O)Cl | C/C(F)=C\OC(C)(O)Cl.S | 73.4 ± 0.7
C=C(OCF)C(CC)CS | C=C(CC)C(=C)OCF.S | 76.0 ± 0.7